Calculated relative energies of isomers, kJ/mol (gas phase, electronic energies; best shapes found; from a machine-learned potential)

C/C=N/C1=C(N)CCO1  0
CC/N=C1/OCCC1=N  1 ± 3
C/C=N/C(=O)C1(N)CC1  2 ± 3
C[C@@H]1N=C2OCC[C@]21N  88 ± 3

---

C=C(O)/C=C(/C)C#N  0
Cc1[c-][nH+]cc(O)c1  84 ± 2
CC1=C=NCC(=O)C1  146 ± 2
C[C@@H]1C2=NC=C(O)[C@H]21  187 ± 2
CC1=C=NCC(O)=C1  202 ± 2
CC1=CC(O)C=N[C]1  245 ± 2

---

CCC1C(=O)OC=C1N  0
CC/C=C(/[O-])C(=[NH2+])C=O  176 ± 9
CC[C@@H]1C(=O)[C@]1(N)C=O  178 ± 3

---

O=S1COC(O)C1  0
CS(=O)COC=O  3 ± 2
[CH2-][S+]1COC(O)O1  114 ± 2
[CH2-][S+](O)COC=O  122 ± 2
C[S+]1[CH-]OC(O)O1  203 ± 2

---

C/N=C(\F)C1(N)CCCC1  0
CCCCC(=N)/C(F)=N/C  43 ± 3
CNC1(F)NC12CCCC2  77 ± 3

---

N/C=C\N=C1\CNNCS1  0
C=NNC/C(S)=N/C=C\N  29 ± 3
N=C/C=N\C1CNNCS1  53 ± 3

---

CC(=C=O)C(=N)C=O  0
N#CC(=C=O)CCO  8 ± 2
N=C1C(=C=O)CC1O  82 ± 2
N#CC(O)CC#CO  132 ± 2
O=C1NC2=C1CC2O  258 ± 2

---

C[C@@]1(N)OCOC[C@@H]1S  0
CC(=S)C(C)(N)OCO  42 ± 3
C=C(S)C(C)(N)OCO  54 ± 3

---

O=C1NC(=O)C2[SH+]COCC12  0
COCC1C(=O)NC(=O)C1=[SH+]  40 ± 3
COCC1C(=[SH+])C(=O)N=C1O  93 ± 3
C[NH+]1C(=O)C2COC2(S)C1=O  110 ± 3

---

CNC(=C\N)/C=C(/Cl)C=S  0
CNC(=C=C(Cl)C=S)CN  66 ± 3
CNC1(/C=C(\Cl)C=S)CN1  84 ± 3
C/N=C(\CN)C1=C(Cl)C1S  162 ± 3